Computed reactions and their energies (gas phase, electronic energies; products apart, ions in contact; closed-shell steps only; machine-learned potential)

reaction, reaction energy (kJ/mol)
CC(C)(O)OC(O)O -> CC(C)=O.O.O=CO | 33 ± 1
CC(C)(O)OC(O)O -> CC(C)(O)O.O=CO | -2 ± 1
CC(C)(O)OC(O)O -> CC(C)(O)OC=O.O | -8 ± 1
CC(C)(O)OC(O)O -> CC(C)=O.OC(O)O | 39 ± 1
O=C1CCC(O)CC1(F)F -> O[C@]12CC[C@H](CC1(F)F)O2 | -4 ± 3
O=C1CCC(O)CC1(F)F -> F.O=C1CCC(O)C=C1F | 69 ± 3
O=C1CCC(O)CC1(F)F -> O.O=C1CCC=CC1(F)F | 62 ± 3
O=C1CCC(O)CC1(F)F -> OC1=CCC(O)CC1(F)F | 22 ± 3
O=C1CCC(O)CC1(F)F -> O.O=C1CC=CCC1(F)F | 54 ± 3
O=C1CCC(O)CC1(F)F -> CC(F)(F)C(=O)CCC=O | 28 ± 3
O=C1CCC(O)CC1(F)F -> CCC(=O)C(F)(F)CC=O | 36 ± 3
NSC(=O)N(O)C(O)[SiH2]O -> NS/C(O)=N\O.O=C[SiH2]O | 150 ± 3
NSC(=O)N(O)C(O)[SiH2]O -> NSC(=O)/N=C/O.O[SiH2]O | -234 ± 3
NSC(=O)N(O)C(O)[SiH2]O -> NS[C@H]1O[Si@H](O)[C@H](O)N1O | -72 ± 3
NSC(=O)N(O)C(O)[SiH2]O -> NSC(=O)N(O)[SiH](O)CO | -71 ± 3
NSC(=O)N(O)C(O)[SiH2]O -> NSC(=O)NO.O=C[SiH2]O | 109 ± 3
NSC(=O)N(O)C(O)[SiH2]O -> NSC(=O)/N=C(/O)[SiH2]O.O | -135 ± 3
NSC(=O)N(O)C(O)[SiH2]O -> O[SiH2][C@H](O)N(O)[C@@]1(O)NS1 | 147 ± 3
NSC(=O)N(O)C(O)[SiH2]O -> NSC(=O)/N=C(\O)[SiH2]O.O | -134 ± 3
CC(=S)/C(N)=N/CF -> C=NC(=N)C(C)=S.F | 94 ± 2
C=C=NC1COC2=C1C2 -> C1=CC2=C(C2)O1.CC#N | -79 ± 3
CC(C)=COC(C)C(C)C -> C=CC(C)C.CC(C)=CO | 79 ± 2
CC(C)=COC(C)C(C)C -> C/C=C(\C)OC(C)C(C)C | -1 ± 2
CC(C)CNS -> CC(C)C=N.S | 16 ± 2
CC(C)CNS -> CC(CN)CS | -43 ± 2
CC(C)CNS -> C=NS.CCC | 83 ± 2
C[C@H]1C[C@](C)(C#N)[C@@](C)(O)O1 -> CC(=O)[C@@](C)(C#N)C[C@H](C)O | 25 ± 3
C[C@H]1C[C@](C)(C#N)[C@@](C)(O)O1 -> C=C1O[C@@H](C)C[C@]1(C)C#N.O | 87 ± 3
C[C@H]1C[C@](C)(C#N)[C@@](C)(O)O1 -> C=C(O)OC(C)CC(C)=C=N | 201 ± 3
C[C@H]1C[C@](C)(C#N)[C@@](C)(O)O1 -> CC(=O)O[C@@H](C)C[C@H](C)C#N | -24 ± 3
C[C@H]1C[C@](C)(C#N)[C@@](C)(O)O1 -> C.C[C@H]1C[C@](C)(C#N)C(=O)O1 | 9 ± 3
N[C@H]1C[C@@](N)(Cl)[C@]1(F)[SiH3] -> Cl.N=C1C[C@H](N)[C@@]1(F)[SiH3] | 71 ± 3
N[C@H]1C[C@@](N)(Cl)[C@]1(F)[SiH3] -> N.N[C@@]1(Cl)C=C[C@@]1(F)[SiH3] | 93 ± 3
N[C@H]1C[C@@](N)(Cl)[C@]1(F)[SiH3] -> F.N[C@H]1C[C@@](N)(Cl)C1=[SiH2] | 128 ± 3
N[C@H]1C[C@@](N)(Cl)[C@]1(F)[SiH3] -> Cl.NC1=C[C@H](N)[C@@]1(F)[SiH3] | 74 ± 3
N[C@H]1C[C@@](N)(Cl)[C@]1(F)[SiH3] -> N=C(Cl)C[C@H](N)[C@@H](F)[SiH3] | -20 ± 3
N[C@H]1C[C@@](N)(Cl)[C@]1(F)[SiH3] -> C[C@H](N)[C@@](F)([SiH3])C(=N)Cl | -32 ± 3
CCBC(C)N -> CC[BH2-]CC=[NH2+] | 64 ± 2
CCBC(C)N -> CC[BH-]1CC1[NH3+] | 127 ± 2
C=CC/C(O)=[O+]/C[Si](C)(C)C -> C=CC/C(O[Si](C)(C)C)=[O+]/C | -144 ± 3
C=CC/C(O)=[O+]/C[Si](C)(C)C -> C/C=C/C(O)=[O+]/C[Si](C)(C)C | -39 ± 3
C=CC/C(O)=[O+]/C[Si](C)(C)C -> C/C=C\C(O)=[O+]\C[Si](C)(C)C | -26 ± 3
C=CC/C(O)=[O+]/C[Si](C)(C)C -> C=CC.C[Si](C)(C)C[O+]=C=O | 157 ± 3
C=CC/C(O)=[O+]/C[Si](C)(C)C -> C=CC[O+]([C]O)C[Si](C)(C)C | 274 ± 3
C=COCC1(NC)CS1 -> C=CO/C=C(/CS)NC | 10 ± 3
C=COCC1(NC)CS1 -> C=COCC(C=S)NC | 18 ± 3
C=COCC1(NC)CS1 -> C=COC/C(=C\S)NC | -7 ± 3
C=COCC1(NC)CS1 -> CC=O.CN=C1CSC1 | 2 ± 3
C=COCC1(NC)CS1 -> C=COCC(=N)CSC | -32 ± 3